Calculated reactions, lowest barriers found (electronic energies, gas phase; products apart; closed-shell steps only; machine-learned potential)

Reactant: CC(C)=C(C)C1CN1
Product: C=C(C)/C(C)=C/CN
Barrier: 269 ± 2 kJ/mol
Reaction energy: -56 ± 2 kJ/mol

Reactant: CC(C)=C(C)C1CN1
Product: C/N=C/C(C)=C(C)C
Barrier: 281 ± 2 kJ/mol
Reaction energy: -67 ± 2 kJ/mol

Reactant: CC(C)=C(C)C1CN1
Product: CC(C)[C@@]1(C)[C@@H]2CN21
Barrier: 363 ± 3 kJ/mol
Reaction energy: 56 ± 2 kJ/mol

Reactant: CC(C)=C(C)C1CN1
Product: C1=NC1.CC=C(C)C
Barrier: 424 ± 2 kJ/mol
Reaction energy: 132 ± 2 kJ/mol

Reactant: O=C=C(Cl)C=S
Product: O=C1SC=C1Cl
Barrier: 9 ± 2 kJ/mol
Reaction energy: -25 ± 2 kJ/mol

Reactant: O=C=C(Cl)C=S
Product: O=CC(Cl)=C=S
Barrier: 153 ± 2 kJ/mol
Reaction energy: 9 ± 2 kJ/mol

Reactant: O=C=C(Cl)C=S
Product: O=C(Cl)C1=CS1
Barrier: 175 ± 2 kJ/mol
Reaction energy: 94 ± 2 kJ/mol

Reactant: O=C=C(Cl)C=S
Product: O=C(Cl)C=C=S
Barrier: 211 ± 2 kJ/mol
Reaction energy: -57 ± 2 kJ/mol

Reactant: O=C=C(Cl)C=S
Product: O=C=C=CSCl
Barrier: 219 ± 9 kJ/mol
Reaction energy: 56 ± 2 kJ/mol

Reactant: CC(C)[C@@H](O)[C@H]1COCO1
Product: CC(C)/C=C1\COCO1.O
Barrier: 316 ± 2 kJ/mol
Reaction energy: 49 ± 2 kJ/mol

Reactant: CC(C)[C@@H](O)[C@H]1COCO1
Product: CC(C)=CC1COCO1.O
Barrier: 318 ± 2 kJ/mol
Reaction energy: 56 ± 2 kJ/mol

Reactant: CC(C)[C@@H](O)[C@H]1COCO1
Product: C=O.CC(=O)C(O)C(C)C
Barrier: 352 ± 2 kJ/mol
Reaction energy: 25 ± 2 kJ/mol

Reactant: CC(C)[C@@H](O)[C@H]1COCO1
Product: C=C(OCO)C(O)C(C)C
Barrier: 353 ± 2 kJ/mol
Reaction energy: 25 ± 2 kJ/mol

Reactant: CC(C)[C@@H](O)[C@H]1COCO1
Product: CCC.O=CC1COCO1
Barrier: 396 ± 2 kJ/mol
Reaction energy: 76 ± 2 kJ/mol

Reactant: CC(C)[C@@H](O)[C@H]1COCO1
Product: C1COCO1.CC(C)C=O
Barrier: 401 ± 2 kJ/mol
Reaction energy: 76 ± 2 kJ/mol

Reactant: CCNC(O)OC
Product: CCNC=O.CO
Barrier: 154 ± 2 kJ/mol
Reaction energy: -1 ± 2 kJ/mol

Reactant: CCNC(O)OC
Product: CCN.COC=O
Barrier: 157 ± 2 kJ/mol
Reaction energy: 8 ± 2 kJ/mol

Reactant: CCNC(O)OC
Product: CC/N=C\OC.O
Barrier: 202 ± 2 kJ/mol
Reaction energy: 72 ± 2 kJ/mol

Reactant: CCNC(O)OC
Product: CC/N=C\O.CO
Barrier: 223 ± 2 kJ/mol
Reaction energy: 62 ± 2 kJ/mol

Reactant: CCNC(O)OC
Product: C.C=NC(O)OC
Barrier: 373 ± 9 kJ/mol
Reaction energy: 86 ± 2 kJ/mol